O=[N+]([O-])/C=C\Cl with 6 partners: lowest computed barriers found (gas phase, no zero-point energy; relative to separate molecules; products in contact)

ethanol: CCOC(Cl)/C=[N+](/[O-])O, barrier 0.92 ± 0.03 eV, ΔE -0.52 ± 0.03 eV
dimethylamine: CN(C)C(CCl)[N+](=O)[O-], barrier 1.64 ± 0.03 eV, ΔE -1.37 ± 0.03 eV
trimethylphosphine: CP1(C)(C)ON(/C=C\Cl)O1, barrier 0.72 ± 0.03 eV, ΔE -0.85 ± 0.03 eV
trimethylamine: C=[N+](C)C.[O-]N(O)/C=C\Cl, barrier 1.93 ± 0.09 eV, ΔE 1.84 ± 0.09 eV
hydrogen bromide: [O-]/[N+](O)=C/C(Cl)Br, barrier 0.74 ± 0.02 eV, ΔE -0.38 ± 0.02 eV
hydrogen fluoride: [O-]/[N+](O)=C/C(F)Cl, barrier 1.27 ± 0.02 eV, ΔE -0.18 ± 0.02 eV